Computed reactant, transition state and product (gas phase, no zero-point energy; from a machine-learned potential, ±0.5 kcal/mol)

C1SN=C2CN1O2 → C=NCSN=C=O

Start (Å)
C -1.14 -0.22 0.54
S -0.27 0.61 1.97
N 1.25 0.37 1.22
C 1.09 0.70 -0.02
C 0.84 -0.38 -1.03
N -0.58 0.14 -0.77
O 0.04 1.49 -0.52
H -1.09 -1.31 0.64
H -2.17 0.12 0.57
H 1.03 -1.40 -0.72
H 1.07 -0.17 -2.07

Saddle point (Å), 7 kcal/mol above the start
C -1.31 0.04 -0.02
S -0.91 -0.55 1.74
N 0.72 -0.19 1.61
C 1.08 -0.57 0.40
C 1.06 0.48 -0.68
N -0.29 -0.16 -0.99
O 0.58 -1.58 -0.27
H -1.49 1.12 0.08
H -2.21 -0.48 -0.32
H 1.00 1.51 -0.34
H 1.70 0.33 -1.54

Product (Å), -86 kcal/mol from the start
C -1.40 0.41 0.02
S -0.47 0.22 1.55
N 0.19 -1.31 1.24
C 1.32 -1.67 0.97
C 0.54 0.93 -1.22
N -0.71 0.71 -1.22
O 2.35 -2.15 0.71
H -2.10 1.23 0.22
H -1.98 -0.50 -0.13
H 1.16 0.91 -0.32
H 1.02 1.16 -2.16

Bond lengths, start to saddle to product (Å; atoms in order): C4-C5 1.50, 1.51, 3.48; N6-O7 1.50, 1.82, 4.61